Addition, calculated (electronic energies, gas phase; relative to separate molecules; closed-shell steps only; ±0.6 kcal/mol)

(reaction energy; kcal/mol)
- C#CBr.CBC → CB(C)/C=C/Br: -59
- BO.C#CCCO → C=C(BO)CCO: -47
- BO.C#CS(C)(=O)=O → C=C(BO)S(C)(=O)=O: -64
- C#CC#N.CC(=O)O → C#CC(=N)OC(C)=O: 1
- C=C(CO)CBr.CN(S)OP → CN(S)OPC(C)(CO)CBr: -29
- CC[SiH2]C=S.N/N=C1/C2=CC21 → CC[Si@H](C=S)N(N)C1=C2C[C@@H]21: -48
- C#CCC(=O)O.C=P → C=P/C=C/CC(=O)O: -45
- C#CP(C)C.C1=CCC=C1 → CP(C)/C=C/C1C=CC=C1: -34
- C#CC=C.CNC → C#CCCN(C)C: -18
- C=NCC#CC.O=C1CCN1F → C=C=C(CN=C)C1(O)CCN1F: -10
- C#Cc1ccc(C(F)(F)F)cc1.Cl → C=C(Cl)c1ccc(C(F)(F)F)cc1: -30
- C#CN.Nc1ccccc1 → N=C=CC1C=CC=C(N)C1: -5
- Br.C#CCc1ccccc1 → Br/C=C/Cc1ccccc1: -31
- C1=COPC1.O=COC1=CS1 → C1=CC(OCOC2=CS2)OP1: 0
- C#CCC#C.F → C#CCC(=C)F: -30
- C#CN.[SiH4] → N[C]C[SiH3]: -18
- C#CC(C)C.c1ccoc1 → CC(C)C#CC1C=CCO1: -3
- C#CS(C)=O.CN → C[S+](O)/[C-]=C\CN: -11
- C#COC.CP(C)C → CO[C]CCP(C)C: -3
- C#CCOC.O=CO → COC=C=COCO: 6
- C#CC.CNC → C=C(C)CNC: -37
- C#Cc1ccc(C(F)(F)F)cc1.CO → C#CC1=CC=C(C(F)(F)F)CC1OC: 15
- BNC(=O)OC.C#CP1CCC1 → BN(CC#P1CCC1)C(=O)OC: 22
- C#Cc1ccc(F)cc1.O → C#C[C@@]1(O)C=C[C@@H](F)C=C1: 30
- C#CC.c1ccoc1 → C=C(C)C1C=C=CO1: 32